Computed reactions, easiest found (electronic energies, gas phase; products apart; closed-shell steps only)

reaction, barrier, reaction energy (kcal/mol)
C[C@H]1C[C@@H]2CON(C)[C@]2(C)O1 -> C=C1[C@H](C[C@H](C)O)CON1C | 57.5 ± 0.8 | 18.6 ± 0.8
C[C@H]1C[C@@H]2CON(C)[C@]2(C)O1 -> C=N[C@]1(C)O[C@@H](C)C[C@@H]1CO | 63.2 ± 0.8 | -23.7 ± 0.8
C[C@H]1C[C@@H]2CON(C)[C@]2(C)O1 -> C.CC1CC2=C(O1)N(C)OC2 | 110.3 ± 0.8 | 37.0 ± 0.8
CC(S)/N=C(\N)N(C)C -> C/C=N/C(=N)N(C)C.S | 21.7 ± 0.6 | 19.0 ± 0.6
CC(S)/N=C(\N)N(C)C -> CC([S-])NC(N)=[N+](C)C | 32.9 ± 0.6 | 9.2 ± 0.6
CC(S)/N=C(\N)N(C)C -> CC(S)/N=C(\[NH-])[NH+](C)C | 43.5 ± 0.6 | 25.7 ± 0.6
CC(S)/N=C(\N)N(C)C -> C=C/N=C(\N)N(C)C.S | 46.5 ± 0.6 | 21.5 ± 0.6
CC(S)/N=C(\N)N(C)C -> C.CN(C)C(=N)/N=C/S | 63.0 ± 0.6 | 18.4 ± 0.6
CCC(O)OCSC -> CCC=O.CSCO | 48.1 ± 0.6 | 13.5 ± 0.6
CCC(O)OCSC -> C/C=C/O.CSCO | 69.1 ± 0.6 | 22.2 ± 0.6
CCC(O)OCSC -> CC.CSCOC=O | 86.8 ± 0.6 | 3.6 ± 0.6
CC1(O)C/C1=C(\O)CN -> C/C(O)=C(\C)C(=O)CN | 28.4 ± 2.1 | -42.2 ± 0.6